Calculated relative energies of isomers, kcal/mol (gas phase, no zero-point energy; best shapes found)

isomer,energy
[C-]#[N+]C(C)(C#N)C(C)C,0.0
C=C(/C=N\C#N)C(C)C,0.5 ± 0.6
CC(=C=NC#N)C(C)C,11.2 ± 0.6
CC(C)C1=C(N=C=N)C1,38.4 ± 0.6

isomer,energy
C[C@@H]1C[C@@H]2CC[C@@H]2O1,0.0
C/C=C/[C@@H]1CC[C@@H]1O,9.7 ± 0.3
C=CC[C@@H]1CC[C@@H]1O,12.8 ± 0.3
C=CCC(C)OC=C,14.1 ± 0.3
C[C@@H](O)C[C@H]1C=CC1,15.5 ± 0.3

isomer,energy
O=C1CCC[SiH]1O,0.0
C=C[SiH](O)C(C)=O,11.7 ± 0.5
CC[Si](=O)C(C)=O,20.6 ± 0.5
CC(=O)[Si]1(O)CC1,21.8 ± 0.5
C=C(O)[Si]1(O)CC1,30.1 ± 0.5

isomer,energy
C[C@]1(N)C=NC[C@@H]1[SiH3],0.0
C[C@@H]1NC[C@H]([SiH3])C1=N,0.1 ± 0.6
N[C@@]12C[C@@H]1NC[C@@H]2[SiH3],23.4 ± 0.6

isomer,energy
O=C(S)C(O)F,0.0
OC(=S)C(O)F,1.4 ± 0.4
O/C(F)=C(\O)S,19.9 ± 0.4

isomer,energy
C[C@@H]1CC(C)(C)[C@H](C)N=C1Cl,0.0
C=C/N=C(/Cl)C(C)CC(C)C,24.2 ± 0.8
C/C=C(Cl)\N=C(\C)C(C)(C)C,24.6 ± 0.8

isomer,energy
CC1=CCNC(=N)O1,0.0
CC(=O)CCNC#N,0.3 ± 0.6
C=C1CCNC(=N)O1,3.7 ± 0.6
CC(=O)CCN=C=N,6.0 ± 0.6
C=C(O)CCN=C=N,18.5 ± 0.6

isomer,energy
C=CNC(F)=S,0.0
N=C(F)C1CS1,3.5 ± 0.4
N=C1SCC1F,7.5 ± 0.4
F[C@@]12N[C@@H]1CS2,32.6 ± 0.4
FC1=NC1CS,39.6 ± 0.4
FC1=[NH+][CH-]CS1,44.1 ± 0.4

isomer,energy
NCC1COCN1,0.0
C=C(CN)NCO,2.0 ± 0.5
C=NC(CN)CO,6.7 ± 0.5
COC/N=C/CN,13.7 ± 0.5
[CH]NC(CN)CO,41.2 ± 0.5
[NH3+]C[C-]1COCN1,65.1 ± 0.5
NCC1[CH-]OC[NH2+]1,67.1 ± 0.5

isomer,energy
CCONC(N)=S,0.0
CCO/N=C(/N)S,7.0 ± 0.5
CCONC(=N)S,15.4 ± 0.5
CCO/N=C(/[NH3+])[S-],28.5 ± 0.5